Calculated reactions (gas phase, no zero-point energy; closed-shell steps only)

reactant: CC[CH:1]([N:2]=O)[CH:3]1C[CH2:4]1
product: CC/[CH:1]=[CH:3]\C[CH2:4][N:2]=O
bonds: broken C1–N2, C3–C4; formed N2–C4
barrier: 47.0 ± 0.7 kcal/mol

reactant: CC[CH:1](N=[O:2])C1CC1
product: CC/[C:1](=N\[OH:2])C1CC1
bonds: broken C1–H3; formed O2–H3
barrier: 65.6 ± 0.6 kcal/mol

reactant: CCC(N=O)[CH:1]1[CH2:2][CH2:3]1
product: CCC(N=O)[C:1]([CH3:2])=[CH2:3]
bonds: broken C1–H4, C2–C3; formed C2–H4
barrier: 76.0 ± 2.1 kcal/mol

reactant: C=[C:1]1[NH:2][C:3]1(C)C
product: C=[CH:1][N:2]=[C:3](C)C
bonds: broken C1–C3, N2–H4; formed C1–H4
barrier: 69.0 ± 0.5 kcal/mol

reactant: CC1(C)[C:2](=[CH2:1])[NH:3]1
product: CC(C)([C:2]#[CH:1])[NH2:3]
bonds: broken C1–H4, C2–N3; formed N3–H4
barrier: 85.3 ± 0.4 kcal/mol

reactant: O=C=C(O)[C@@H]1C(=[NH:3])[N:4](O)[C@H:2]1[CH3:1]
product: O=C=C(O)C(/C([NH2:3])=[N:4]/O)[CH:2]=[CH2:1]
bonds: broken C1–H5, C2–N4; formed N3–H5
barrier: 52.9 ± 0.8 kcal/mol

reactant: C[C@H:1]1[C@H:2](C(O)=C=O)[C:3](=N)[N:4]1O
product: C/[CH:1]=[CH:2]/C(O)=C=O.N=[C:3]=[N:4]O
bonds: broken C1–N4, C2–C3
barrier: 57.8 ± 0.8 kcal/mol

reactant: C[C@H]1[C@H]([C:1]([OH:2])=[C:3]=O)C(=N)N1O
product: C[C@H]1[C@H]([CH:1]=[O:2])C(=N)N1O.[O+]#[C-:3]
bonds: broken C1–C3, O2–H4; formed C1–H4
barrier: 65.9 ± 0.8 kcal/mol

reactant: C[C@H]1[C@H]([C:1](O)=[C:2]=O)C(=N)N1[OH:3]
product: C[C@H]1[C@H]2C(=N)N1[O:3][C:2](=O)[C@@H:1]2O
bonds: broken O3–H4; formed C1–H4, C2–O3
barrier: 66.3 ± 0.8 kcal/mol

reactant: C[C@H:1]1[C@H](C(O)=C=O)C(=N)[N:2]1[OH:3]
product: C[C:1]1=[N:2]C(=N)C1C(O)=C=O.[OH2:3]
bonds: broken C1–H4, N2–O3; formed O3–H4
barrier: 71.8 ± 0.8 kcal/mol

reactant: C[C@@H]1N(O)[C:2](=[NH:3])[C@H:1]1C(O)=C=O
product: CC(N(O)[C:2]#[N:3])[CH2:1]C(O)=C=O
bonds: broken C1–C2, N3–H4; formed C1–H4
barrier: 93.3 ± 0.8 kcal/mol

reactant: O=C[C@:3]1([CH3:4])[C@@]2(O)CNC(=[CH2:1])[C@H:2]21
product: O=C[C:3](C1(O)CNC([CH3:1])=[CH:2]1)=[CH2:4]
bonds: broken C2–C3, C4–H5; formed C1–H5
barrier: 42.6 ± 0.8 kcal/mol

reactant: C[C@@]1(C=O)[C@@:2]2([OH:3])CNC(=[CH2:1])[C@@H:4]12
product: CC1(C=O)[C:2](=[O:3])CNC([CH3:1])=[CH:4]1
bonds: broken C2–C4, O3–H5; formed C1–H5
barrier: 64.8 ± 0.8 kcal/mol

reactant: C=C1NC[C@:1]2([OH:2])[C@@](C)(C=O)[C@H:3]12
product: C=C1NC[C:1](=[O:2])C(C)(C=O)[CH2:3]1
bonds: broken C1–C3, O2–H4; formed C3–H4
barrier: 74.1 ± 0.8 kcal/mol

reactant: C=C1N[CH2:1][C@@:2]2([OH:3])[C@@H]1[C@]2(C)C=O
product: C=C(N[CH3:1])[C@H]1[C@](C)(C=O)[C:2]1=[O:3]
bonds: broken C1–C2, O3–H4; formed C1–H4
barrier: 98.1 ± 0.8 kcal/mol